Calculated relative energies of isomers, kcal/mol (gas phase, electronic energies; best shapes found; ±0.6 kcal/mol)

| isomer | energy |
|---|---|
| CCC(=O)/C=C(/O)C#CCl | 0.0 |
| CCC(=O)C1=C(O)C/1=C\Cl | 14.4 |
| CCC#CC(O)=C=C(O)Cl | 21.9 |
| CCC(O)=C=C(O)C#CCl | 27.0 |

| isomer | energy |
|---|---|
| CN(/C=C/C#N)CS | 0.0 |
| C/[N+](=C/CC#N)C[S-] | 27.1 |
| C/[N+](=C\CC#N)C[S-] | 31.1 |
| C[NH+](/C=C/C#N)C[S-] | 35.8 |

| isomer | energy |
|---|---|
| C=CCC(C)C(=O)Cl | 0.0 |
| CC(C(=O)Cl)C1CC1 | 6.5 |
| C/C=C(/Cl)OC1CC1 | 35.4 |

| isomer | energy |
|---|---|
| C#CCCC1CSCN1C | 0.0 |
| C#CC/C=C\N(C)CSC | 19.4 |
| C#C[C@@H]1C[C@H]1N(C)CSC | 27.1 |
| C=C1[CH-]C=C[N+]1(C)CSC | 29.1 |

| isomer | energy |
|---|---|
| CC1(C)CC(=O)CC1N | 0.0 |
| CC(C)(C)C1CC(=O)N1 | 5.0 |
| CC(=O)CC(C)(C)C=N | 11.7 |
| CC1(C)C=C(O)CC1N | 11.9 |
| CC(C)CC(=O)CC=N | 14.3 |
| C=C(N)C(C)(C)CC=O | 19.9 |
| CC(N)C(C)(C)C=C=O | 22.8 |
| C=C(O)CC(C)(C)C=N | 25.2 |
| C=C(O)CC(N)C(=C)C | 29.7 |

| isomer | energy |
|---|---|
| COC(=O)/C=C/N1CCC(=N)C1 | 0.0 |
| COC(=O)/C=C/N(C)CCC#N | 0.0 |
| CO/C([O-])=C/C/[N+](C)=C\CC#N | 50.9 |